Isomers by computed energy, kJ/mol (gas phase, no zero-point energy; best shapes found; ±3 kJ/mol)

C/C=N/OCN=C=CO < C#CN(O)CO/N=C/C < C=C=[N+]([O-])CO/N=C/C
0, 180, 200

CC(=O)[C@](C)(F)[C@@H](C)Br < C[C@H]1O[C@@](C)(Br)[C@]1(C)F < C=C(Br)[C@](C)(F)[C@@H](C)O < C[C@H](F)[C@]1(C)O[C@@]1(C)Br
0, 68, 75, 99